Isomers, calculated energies in kJ/mol (gas phase, no zero-point energy; best shapes found)

isomer,energy
C[C@H]1BO[C@H](Br)CC1,0
BO[C@@H]1[C@H](C)C[C@H]1Br,116 ± 2
BOC(Br)C(=C)CC,118 ± 2
BO[C@H](Br)[C@H]1C[C@H]1C,141 ± 2

---

isomer,energy
CO/C(C[N+](=O)[O-])=N/CC1CC1,0
CO/C(CON=O)=N/CC1CC1,7 ± 4
C=[N+]([O-])O/C(=N\CC1CC1)OC,77 ± 4
C=[N+]=C(CN([O-])OC1CC1)OC,235 ± 9

---

isomer,energy
O=C1NN=CC12CC2,0
c1[nH]nc2c1CCO2,1 ± 2
c1n[nH]c2c1CCO2,15 ± 2
C1=C2CCOC2N=N1,137 ± 2
c1[n-]nc2c1CC[OH+]2,284 ± 2

---

isomer,energy
CC(=N)/C(C)=C(/F)C(C)=C=N,0
C/N=C(C)/C(C)=C(/F)C=C=N,29 ± 3
CN/C(C)=C(/C)C(F)=C=C=N,70 ± 3